[1,3] hydrogen shift, calculated (gas phase, no zero-point energy; closed-shell steps only; machine-learned potential, ±2 kJ/mol)

reaction energy, barrier in kJ/mol
C/N=C/[C@](O)(S)[C@H](C)Cl | C/N=C/[C@]([OH2+])([S-])[C@H](C)Cl | +117 | 141
C=NC/C(N)=N\C | C=NCC(=N)NC | -13 | 191
C=C1CC/C1=C(\N)O | C=C1CCC1C(N)=O | -81 | 192
C=C(CSCF)NN | C/C(CSCF)=N/N | -46 | 233
CN/C=C/C(=O)OC | C/N=C/CC(=O)OC | +17 | 262
C=C(N)C(C)(O)OO | CC(=N)C(C)(O)OO | -40 | 274
CC(Cl)C(=O)PS | C/C(Cl)=C(\O)PS | +29 | 295
CC1=C=CC(C)=C([SiH3])N1 | Cc1ccc(C)c([SiH3])n1 | -233 | 303
C=C[SiH](C)C | CC=[Si](C)C | +80 | 315
CN(C)/C=C/CBr | CN(C)C/C=C/Br | +34 | 318